Computed reactions, easiest found (gas phase, electronic energies; from a machine-learned potential)

reaction, barrier, reaction energy (kcal/mol)
C=C1C(=O)CC1=S -> C=C([O-])C(=C)C#[S+] | 46 ± 2 | 44 ± 2
C=C1C(=O)CC1=S -> C=C1C(=O)C=C1S | 57 ± 1 | 0 ± 1
C=C1C(=O)CC1=S -> C=CC(=S)C=C=O | 73 ± 1 | -7 ± 1
C=C1C(=O)CC1=S -> C=C1C(=S)C=C1O | 76 ± 1 | 6 ± 1
C=C1C(=O)CC1=S -> S=C1CC2=C1CO2 | 78 ± 1 | 64 ± 1